Calculated reactions (gas phase, no zero-point energy; machine-learned potential, ±0.6 kcal/mol)

NC1CO[NH:1]/C1=N\C=[O:2] → NC1CO[N:1]=C1/N=C\[OH:2] ([1,5] hydrogen shift): broken N1–H3; formed O2–H3; energy change -2.7 kcal/mol   activation energy 5.8 kcal/mol

N[CH:1]1CON/C1=[N:2]\C=O → N[C:1]1=C([NH:2]C=O)NOC1 ([1,3] hydrogen shift): broken C1–H3; formed N2–H3; energy change 5.4 kcal/mol   activation energy 77.1 kcal/mol